Calculated relative energies of isomers, kJ/mol (electronic energies, gas phase; best shapes found; from a machine-learned potential, ±1.8 kJ/mol)

C/C(O)=N/C=S  0
CC(=O)/N=C\S  7
C=C(O)/N=C\S  75

C[C@H]1[C@@H]2CO[C@@](C)(O2)[C@]1(C)O  0
CC[C@@H]1CO[C@](C)(C(C)=O)O1  22
CCC(C=O)O/C(C)=C(/C)O  85